O=C1C=C(c2ccc(F)cc2)C(=O)O1 with 5 partners: lowest calculated barriers found (electronic energies, gas phase; relative to separate molecules; ±4 kJ/mol)

barrier and reaction energy in kJ/mol
hydrogen bromide → O=C1C=C(c2ccc(F)cc2)C(O)(Br)O1   98   -1
hydrazoic acid → O=C1OC(=O)[C@]2(c3ccc(F)cc3)N=NN[C@H]12   79   -56
ozone → O=C1OC(=O)[C@]2(c3ccc(F)cc3)OOO[C@H]12   23   -175
hydrogen sulfide → O=C1OC(O)(S)C=C1c1ccc(F)cc1   154   +1
ammonia → NC1(O)OC(=O)C=C1c1ccc(F)cc1   144   -17